Calculated reactions, lowest barriers found (electronic energies, gas phase; relative to separate molecules; machine-learned potential, ±0.9 kcal/mol)

{"reactant": "NC1CC(=S)O1.OCN1CC1S", "reactions_kcal_mol": [{"product": "N[C@H](O)CC(=S)S[C@H]1CN1CO", "barrier": 39.3, "reaction_energy": -22.6}, {"product": "N[C@H](O)CC(=S)OCN1C[C@@H]1S", "barrier": 41.7, "reaction_energy": -23.1}]}